Easiest computed reactions found for O=C1C=CC(=O)C=C1, by partner (gas phase, no zero-point energy; relative to separate molecules; machine-learned potential)

| partner | products | barrier (kJ/mol) | reaction energy (kJ/mol) |
|---|---|---|---|
| formaldehyde oxide | O=C1C=CC2(C=C1)OCOO2 | -25 ± 2 | -196 ± 2 |
| dimethylborane | CB(C)OC1C=CC(=O)C=C1 | 22 ± 3 | -203 ± 3 |
| diazomethane | O=C1C=CC(=O)[C@H]2CN=N[C@@H]12 | 36 ± 3 | -122 ± 3 |
| cyclopentadiene | O=C1C=CC(=O)[C@@H]2[C@H]1[C@@H]1C=C[C@H]2C1 | 41 ± 2 | -104 ± 2 |
| formonitrile oxide | O=C1C=CC(=O)[C@H]2C=NO[C@@H]12 | 42 ± 3 | -149 ± 3 |
| formic acid | O=COC1(O)C=CC(=O)C=C1 | 58 ± 2 | -12 ± 2 |
| hydroxyborane | O=C1C=CC(OBO)C=C1 | 61 ± 3 | -200 ± 3 |
| methyl azide | CN1N=N[C@H]2C(=O)C=CC(=O)[C@H]21 | 65 ± 4 | -77 ± 4 |
| vinyl alcohol | O=CCC1(O)C=CC(=O)C=C1 | 67 ± 2 | -75 ± 2 |
| furan | O=C1C=CC(=O)[C@@H]2[C@H]1[C@H]1C=C[C@@H]2O1 | 71 ± 2 | -38 ± 2 |
| isoprene | CC1=CC[C@H]2C(=O)C=CC(=O)[C@H]2C1 | 74 ± 2 | -169 ± 2 |
| hydrogen bromide | O=C1C=CC(O)(Br)C=C1 | 74 ± 3 | -23 ± 3 |
| hydrazoic acid | O=C1C=CC(=O)[C@H]2N=NN[C@@H]12 | 79 ± 3 | -68 ± 3 |
| nitrone | CN1C[C@H]2C(=O)C=CC(=O)[C@H]2O1 | 80 ± 9 | -97 ± 4 |
| pyrrole | O=C1C=CC(=O)[C@@H]2[C@H]1[C@@H]1C=C[C@H]2N1 | 81 ± 4 | -5 ± 4 |
| methylenetrimethylphosphorane | CP(C)(C)(C)C1=CC(=O)C=CC1=O | 84 ± 4 | 3 ± 4 |
| imidazole | O=C1C=CC(=O)[C@@H]2[C@H]1[C@@H]1C=N[C@H]2N1 | 89 ± 4 | -4 ± 4 |
| hydrogen chloride | O=C1C=CC(O)(Cl)C=C1 | 101 ± 3 | -12 ± 3 |
| 2-methoxybutadiene | COC1=CCOC2(C=CC(=O)C=C2)C1 | 105 ± 2 | -77 ± 2 |
| pyridine | O=C1C=CC(=O)[C@H]2[C@@H]1[C@@H]1C=C[C@H]2N=C1 | 106 ± 4 | -3 ± 4 |
| 1,3-butadiene | O=C1C=CC2(C=C1)CC=CCO2 | 108 ± 2 | -75 ± 2 |
| dimethylamine | CN(C)C1(O)C=CC(=O)C=C1 | 115 ± 3 | -33 ± 3 |
| hydrazine | NNC1(O)C=CC(=O)C=C1 | 134 ± 3 | -39 ± 3 |
| phenol | O=C1C=CC(=O)[C@H]([C@@H]2C=CC=CC2=O)C1 | 134 ± 3 | -10 ± 3 |
| aniline | N[C@@]12C=C[C@@H](C=C1)[C@]1(C=CC(=O)C=C1)O2 | 137 ± 4 | 98 ± 4 |
| hydrogen sulfide | O=C1C=CC(O)(S)C=C1 | 138 ± 9 | -19 ± 3 |
| hydrogen peroxide | O=C1C=CC(O)(OO)C=C1 | 143 ± 2 | -32 ± 2 |
| methanol | COC1(O)C=CC(=O)C=C1 | 150 ± 2 | -22 ± 2 |
| hydrogen fluoride | O=C1C=CC(O)(F)C=C1 | 154 ± 3 | -2 ± 3 |
| silane | O=C1C=CC(O[SiH3])C=C1 | 167 ± 3 | -143 ± 3 |